Isomers by computed energy, eV (gas phase, electronic energies; best shapes found; ±0.018 eV)

| isomer | energy |
|---|---|
| N#Cc1ccc(CC=O)cc1 | 0.00 |
| N#Cc1ccc(/C=C/O)cc1 | 0.19 |
| N#CC1=CC/C(=C\C=O)C=C1 | 1.09 |
| N#CC1=C[C@@H]2[C@@H](C=O)[C@@H]2C=C1 | 1.36 |

---

| isomer | energy |
|---|---|
| CO[C@@H]1C(=O)O[C@H](C)C1=O | 0.00 |
| CO[C@@H]1C(=O)O[C@@H](C)C1=O | 0.02 |
| COC1=C(O)OC(C)C1=O | 0.32 |
| CO[C@@H]1C(=O)C[C@@H](O)C1=O | 0.51 |
| COC(=C=O)C(=O)C(C)O | 1.15 |
| COC(=C=O)/C(O)=C(/C)O | 1.78 |
| COC(=C=O)[C@@]1(O)O[C@@H]1C | 2.21 |

---

| isomer | energy |
|---|---|
| C1=NN=NC1CC1CC1 | 0.00 |
| [N-]=[N+]=N/C=C/CC1CC1 | 0.35 |
| N=NN=C=CCC1CC1 | 1.43 |
| C1CC1C[C@@H]1[C@H]2N=NN12 | 2.09 |

---

| isomer | energy |
|---|---|
| O=C(O)CC/C=C/CCO | 0.00 |
| OCCC1C=CCC1(O)O | 0.36 |
| O=C(O)CCCC1CCO1 | 0.40 |
| OCC[C@@H]1C=CC[C@@H](O)O1 | 0.73 |
| OCCCC1CC=C(O)O1 | 0.76 |